Loss of propene, calculated barrier (electronic energies, gas phase; closed-shell steps only)

(barrier; kcal/mol)
CC(C)P(CF)CCCS | C=CC.FCPCCCS | 72.5 ± 2.1
CCCC/C(Cl)=C(\C)N | C=C(Cl)C(C)N.C=CC | 65.4 ± 0.6
C=C(CSC)CC(C)C | C=C(C)CSC.C=CC | 63.6 ± 0.6
CC(C)C(O)(C=N)C=S | C=CC.N=C/C(O)=C/S | 60.4 ± 0.6
C=CCC(CF)C(N)=O | C=CC.NC(=O)/C=C\F | 60.8 ± 0.6
CC(C)C(O)(C=N)C=S | C=CC.N=C/C(O)=C\S | 40.8 ± 0.6